Loss of hydrogen sulfide, calculated reaction energy and barrier (gas phase, electronic energies; products apart; closed-shell steps only; from a machine-learned potential)

reaction energy, barrier in kcal/mol
CCC1(C)CCC(S)(S)C1>>CCC1(C)C=C(S)CC1.S  16.3 ± 0.7  55.6 ± 0.7
C=C=CCCC(C)S>>C=C=CC/C=C/C.S  20.8 ± 0.6  68.5 ± 0.6
CC[SiH2][C@@]1(C)CC[C@@H]1S>>CC[SiH2]C1(C)C=CC1.S  25.4 ± 0.6  69.9 ± 0.6
ON1CC(S)CP1>>ON1CC=CP1.S  21.4 ± 0.5  70.8 ± 0.5
NC[C@@H]1C[C@@H](S)CO1>>NCC1CC=CO1.S  17.9 ± 0.6  72.1 ± 0.6
C=C(N)C(C)SS>>C=C(N)C(C)=S.S  18.4 ± 0.5  73.4 ± 2.1